Calculated reactions, lowest barriers found (gas phase, no zero-point energy; relative to separate molecules; from a machine-learned potential, ±0.7 kcal/mol)

Reactant: Br.COC(=O)C1C=CCC1
Product: CO[C@@](O)(Br)[C@@H]1C=CCC1
Barrier: 16.1 kcal/mol
Reaction energy: 1.8 kcal/mol

Reactant: Br.COC(=O)C1C=CCC1
Product: COC(=O)[C@@H]1CC[C@@H](Br)C1
Barrier: 30.7 kcal/mol
Reaction energy: -21.1 kcal/mol